Calculated start, saddle point and product (gas phase, no zero-point energy; ±0.5 kcal/mol)

CO/N=C/C(C)O → CONCC(C)=O

Reactant (Å):
C -2.843 1.071 -0.520
O -1.737 0.371 -1.067
N -0.659 0.504 -0.199
C 0.362 -0.135 -0.603
C 1.607 -0.102 0.230
C 2.057 -1.511 0.580
O 1.427 0.638 1.416
H -3.654 0.932 -1.228
H -2.617 2.131 -0.415
H -3.120 0.656 0.448
H 0.345 -0.703 -1.530
H 2.389 0.376 -0.372
H 2.956 -1.459 1.190
H 1.280 -2.018 1.148
H 2.276 -2.087 -0.319
H 0.556 1.048 1.368

Transition state (Å), 50.9 kcal/mol above it:
C -2.658 1.303 -0.790
O -1.346 0.976 -1.242
N -0.600 0.526 -0.161
C 0.271 -0.437 -0.323
C 1.412 -0.325 0.594
C 2.213 -1.579 0.883
O 1.356 0.619 1.459
H -3.186 1.647 -1.673
H -2.619 2.100 -0.049
H -3.147 0.426 -0.368
H 0.171 -1.153 -1.124
H 1.811 0.031 -0.530
H 3.221 -1.290 1.167
H 1.756 -2.099 1.721
H 2.257 -2.249 0.023
H -0.286 1.215 0.538

Product (Å), at 0.5 kcal/mol:
C -2.577 1.280 -0.957
O -1.178 1.139 -1.113
N -0.634 0.685 0.134
C 0.346 -0.330 -0.189
C 1.450 -0.354 0.846
C 2.304 -1.591 0.878
O 1.635 0.587 1.586
H -2.945 1.631 -1.918
H -2.815 2.012 -0.185
H -3.040 0.327 -0.703
H -0.124 -1.313 -0.258
H 0.824 -0.132 -1.157
H 3.197 -1.410 1.467
H 1.732 -2.404 1.328
H 2.570 -1.901 -0.132
H -0.120 1.482 0.501

Changing bonds at start, saddle and product (Å; atoms numbered as listed): C5–H12 1.10, 1.24, 2.11; O7–H16 0.96, 1.97, 2.25; N3–H16 2.06, 1.03, 1.02; C4–H12 2.10, 1.62, 1.10